Ring closure (ring of 5), calculated (electronic energies, gas phase; from a machine-learned potential, ±3 kJ/mol)

barrier, reaction energy in kJ/mol
COc1ccc(/C=[N+](/C)[O-])cc1 | COC1=CC2ON(C)C=C2C=C1 | 190 | +117
C#C/C=[N+](/C)[O-] | CN1C=C=CO1 | 80 | +32
C/[N+]([O-])=C/c1ccc(Cl)cc1 | CN1C=C2C=CC(Cl)=CC2O1 | 183 | +123
C/[N+]([O-])=C/c1ccncc1 | CN1C=C2C=CN=CC2O1 | 192 | +124
C=C/C=[N+](/C)[O-] | CN1C=CCO1 | 130 | +6
CCC(F)(C#CF)C(=N)N | CCC1(F)[C-]=C(F)[NH2+]C1=N | 154 | +121
C/[N+]([O-])=C/c1ccc(C#N)cc1 | CN1C=C2C=CC(C#N)=CC2O1 | 184 | +124
B/C(=C\NC)C/C([SiH3])=N/C | [BH2-]=C1CC([SiH3])=[N+](C)C1NC | 100 | +74
CC#C/C=[N+](/C)[O-] | CC1=C=CN(C)O1 | 77 | +34
C=C(C)/C=[N+](/C)[O-] | CC1=CN(C)OC1 | 130 | 0